Calculated reactions (gas phase, no zero-point energy; relative to separate molecules; machine-learned potential, ±0.7 kcal/mol)

From NC(=O)/C=C\O.c1cc[nH]c1

| product | barrier (kcal/mol) |
|---|---|
| NC(O)(/C=C\O)n1cccc1 | 51.3 |
| NC(=O)/C=C\OC1C=CNC1 | 52.7 |
| NC(=O)[C@@H](CO)[C@H]1C=CN=C1 | 63.9 |
| NC(=C=CO)OC1CC=CN1 | 80.2 |

* * *

From C=C1CN(C)C(N)(N)C1

| product | barrier (kcal/mol) |
|---|---|
| C=C1CC(=N)N(C)C1.N | 51.1 |
| C=C(C)CN(C)C(=N)N | 55.9 |
| C=C1C=C(N)N(C)C1.N | 68.3 |
| C=C(CN)C/C(N)=N/C | 70.0 |
| CN1C[C@@]2(C)C[C@]1(N)N2 | 92.5 |